Addition, calculated (gas phase, no zero-point energy; relative to separate molecules; closed-shell steps only; from a machine-learned potential)

barrier, reaction energy in kJ/mol
BC.C=C(C)CC#N>>CBC(C)(C)CC#N  -10 ± 2  -135 ± 2
BO.C=C(C)P(C)C>>CC(CBO)P(C)C  57 ± 2  -136 ± 2
BO.C=C/C=C/B(O)O>>CC(BO)/C=C/B(O)O  69 ± 3  -124 ± 3
Br.C=C/C=C/CC#N>>N#CCC/C=C\CBr  104 ± 2  -71 ± 2
Br.C=C/C=C/C#N>>C=C/C=C/C(=N)Br  132 ± 2  -28 ± 2
C=C/C=C/O.C=CO>>C=CCC(O)CC=O  136 ± 1  -116 ± 1
C=C/C=C\C(=O)OC.C=CO>>C=CC(CC=O)CC(=O)OC  141 ± 2  -114 ± 2
C1=CCC=C1.C=C(C)Cl>>CC(Cl)CC1C=CC=C1  143 ± 3  -101 ± 3
C=C(C)C(=O)OC.C=COC>>C=C(CCCOC)C(=O)OC  148 ± 2  -77 ± 2
C/C=C/[SiH3].CNC>>CC(C[SiH3])N(C)C  162 ± 2  -74 ± 2
C=C(C)C.CC(=O)O>>CC(=O)OCC(C)C  174 ± 1  -56 ± 1
C/C=C\c1ccncc1.F>>CC(F)Cc1ccncc1  192 ± 3  -62 ± 3
C=C/C=C\[SiH3].c1cc[nH]c1>>C=C[C@@H](C[SiH3])[C@@H]1C=CN=C1  195 ± 3  -4 ± 3
C=C/C=C/OC(C)=O.NN>>C=CCC(NN)OC(C)=O  207 ± 3  -84 ± 3
C=C/C=C/CC(=O)O.P>>C=CCC(P)CC(=O)O  212 ± 3  -81 ± 3
C=C/C=C/S(C)(=O)=O.F>>C/C=C\C(F)S(C)(=O)=O  224 ± 3  -32 ± 3
C/C=C/c1ccccc1.c1ccoc1>>CC/C=C1/C=CC=CC1c1ccco1  241 ± 3  +27 ± 2
C/C=C\C#N.Oc1ccccc1>>C/C=C\C=N\C1C=CC=CC1=O  241 ± 4  +88 ± 4
C=C(C)CCO.[SiH4]>>CC(C[SiH3])CCO  247 ± 2  -106 ± 2
C=C(C)C.CC(=O)O>>C=C(C)COC(C)O  254 ± 1  +60 ± 1
C=C/C=C\CC(C)=O.O>>CC(=O)CC/C=C\CO  255 ± 2  -30 ± 2
C=C(C)CC(=O)O.O>>CC(CO)CC(=O)O  257 ± 1  -51 ± 1
C/C=C/c1ccc(C#N)cc1.F>>C/C=C/C1(F)C=CC(C#N)=CC1  263 ± 4  +98 ± 4
C=C/C=C\[SiH3].c1c[nH]cn1>>[SiH3]C/C=C/Cc1cnc[nH]1  278 ± 3  -102 ± 3
C/C=C/O.CP(C)C>>CC(CO)CP(C)C  402 ± 3  -76 ± 2